[4+2] cycloaddition: 6 computed examples (electronic energies, gas phase; relative to separate molecules; machine-learned potential)

barrier, reaction energy in kcal/mol
- C#C/C=C/CC.C=C=C1CC1=C → C=C1C[C@@]12C=C=C[C@H](CC)C2=C: 29 ± 1, -38 ± 1
- C=C(Cl)C(=O)S.CC(=S)N=S → CC(=S)N1CC(Cl)=C(S)OS1: 9 ± 2, -27 ± 2
- C/C=C\N=O.C=NC#CPC → CPC1=C=NC[C@@H](N=O)[C@H]1C: 22 ± 1, -20 ± 1
- C=C(Cl)C(=O)S.CC(=S)N=S → C=C(Cl)C1(S)OSC(C)=NS1: 16 ± 2, -21 ± 2
- C=CC(=N)SC.O=C1CC(=S)S1 → CSC1=CCC2(CC(=O)S2)SN1: 25 ± 1, -22 ± 1
- CSC#CBr.Cn1cnc(C#N)n1 → CSC1=C(Br)C2N=C(C#N)N1N2C: 33 ± 1, +11 ± 1